Computed reactions and their energies (gas phase, electronic energies; products apart, ions in contact; closed-shell steps only; from a machine-learned potential)

C/C(CO)=C(\Br)CP
  C=C(Br)C(C)(P)CO   ΔE 0.13 ± 0.02 eV  ([1,3] shift of a group)
  C[C@@]1(CO)PC[C@@H]1Br   ΔE -0.42 ± 0.02 eV
  C[C@@H](CO)[C@]1(Br)CP1   ΔE -0.05 ± 0.02 eV
  Br.CC(=C=CP)CO   ΔE 1.24 ± 0.03 eV  (loss of hydrogen bromide)
  C=C(C)/C(Br)=C\P.O   ΔE 0.42 ± 0.02 eV  (loss of water)
  C=C(C)/C(Br)=C/P.O   ΔE 0.38 ± 0.02 eV  (loss of water)
  C[C@@]1([C@@H](Br)CP)CO1   ΔE 0.30 ± 0.02 eV
  C/C=C(\Br)CP.C=O   ΔE 0.77 ± 0.02 eV  (loss of formaldehyde)


C=C(N)/C(C)=N/CC
  CCN1CC(N)=C1C   ΔE 0.97 ± 0.03 eV  (ring closure (ring of 4))
  CC/N=C(\C)C(C)=N   ΔE -0.11 ± 0.02 eV  ([1,3] hydrogen shift)
  C=C.C=C(N)C(C)=N   ΔE 0.88 ± 0.02 eV  (loss of ethylene)
  C/C=N/C(C)=C(\C)N   ΔE -0.06 ± 0.02 eV  ([1,5] hydrogen shift)
  C.C=NC(=C)C(=C)N   ΔE 1.12 ± 0.02 eV  (loss of methane)


NCO[C@@H]1C[C@H]2CC2=C=N1
  C=CCC#C/N=C/OCN   ΔE -1.44 ± 0.03 eV
  C1=NC=CC2CC=12.NCO   ΔE 0.53 ± 0.03 eV


C=C[C@@H](OCC)[C@@H](C)CO
  C/C=C/C(C)CO.CC=O   ΔE 0.08 ± 0.02 eV  (loss of acetaldehyde)
  C=CC(CC)OCC.C=O   ΔE 0.82 ± 0.02 eV  (loss of formaldehyde)


C#C[C@@H](O)[C@@H](C)P
  C=C=CO.CC=P   ΔE 0.96 ± 0.02 eV
  CC1PCC=C1O   ΔE -1.81 ± 0.02 eV
  C=C=CO.C=CP   ΔE 1.08 ± 0.02 eV
  CC(P)C=C=CO   ΔE -0.10 ± 0.02 eV  ([1,3] shift of a group)
  C#CC(O)C=C.P   ΔE 1.18 ± 0.02 eV
  C=C1O[C@H]1[C@@H](C)P   ΔE 0.05 ± 0.02 eV


O=C=C1OSN2C=C12
  O=C1C2=C1OSN=C2   ΔE -2.20 ± 0.03 eV  ([1,5] shift of a group)
  O=C1SO/C1=C1C=N/1   ΔE -2.09 ± 0.02 eV  ([1,5] shift of a group)
  O=C=C1OSC2N=C12   ΔE -1.38 ± 0.03 eV  ([1,3] shift of a group)


C=C(CN)CCNN
  CC1(CN)CCN1N   ΔE 0.01 ± 0.02 eV


C/C(N)=C(\Cl)N(C)F
  C/N=C(\Cl)C(C)=N.F   ΔE -1.62 ± 0.02 eV  (loss of hydrogen fluoride)


CCC1=CCC=C(C(O)=S)C1
  CCC1=CCC=C(C(=O)S)C1   ΔE -0.05 ± 0.03 eV  ([1,3] hydrogen shift)
  CCC1=CCCC2(C1)SC2=O   ΔE 0.36 ± 0.03 eV


CNSN(N)CC(C)=S
  CC(=S)CN=[NH2+].CN[S-]   ΔE 1.44 ± 0.09 eV  (dissociation)
  C=C(C)S.CNSN=N   ΔE 0.72 ± 0.03 eV
  CNSN(N)/C=C(\C)S   ΔE 0.11 ± 0.03 eV  ([1,3] hydrogen shift)
  CNS/N=C/C(C)=S.N   ΔE -0.77 ± 0.03 eV  (loss of ammonia)
  CNSN1CC(C)SN1   ΔE -0.19 ± 0.03 eV


O=NC1(N=O)[NH2+][BH-]2OC2S1
  O=NC1(N=O)NBOCS1   ΔE -1.99 ± 0.03 eV
  O=CBNC(S)(N=O)N=O   ΔE -0.02 ± 0.03 eV
  NBOC1SC1(N=O)N=O   ΔE -1.39 ± 0.03 eV


CCC/C(=C/O)C(C)(O)O
  CCC/C(C=O)=C(\C)O.O   ΔE -0.03 ± 0.02 eV  (loss of water)
  CCC/C(C=O)=C(/C)O.O   ΔE 0.35 ± 0.02 eV  (loss of water)
  CCC/C(=C/O)C(C)=O.O   ΔE -0.05 ± 0.02 eV  (loss of water)
  C.CCC/C(=C/O)C(=O)O   ΔE -0.49 ± 0.02 eV  (loss of methane)
  CC(=O)O.CCC/C=C/O   ΔE 0.06 ± 0.02 eV  (loss of acetic acid)
  CCC[C@@]1(CO)O[C@]1(C)O   ΔE 0.50 ± 0.02 eV